Loss of acetaldehyde, calculated (electronic energies, gas phase; reactants and products apart; closed-shell steps only; machine-learned potential, ±0.6 kcal/mol)

barrier, reaction energy in kcal/mol
CC(O)OC(F)=S → CC=O.O=C(F)S: 14.9, 6.6
C=COC(C)(C)C(=S)Cl → C=C(C)C(=S)Cl.CC=O: 39.1, 3.0
CC(=O)OC(C)=O.CCO → CC(=O)O.CC=O.CC=O: 39.7, 14.2
C=CO[C@H]1[C@H](F)C[C@@H]1N → CC=O.NC1=CC(F)C1: 56.3, 5.0
C=CO[C@H]1[C@H](F)C[C@@H]1N → CC=O.NC1C=C(F)C1: 58.4, 12.9
C=C1[C@@H](C)[C@]1(F)[C@H](C)O → CC1=C(F)C1C.CC=O: 61.1, 30.8